Hydrogen shift: 12 computed examples (gas phase, no zero-point energy; closed-shell steps only; machine-learned potential)

barrier, reaction energy in kcal/mol
NC1SCNC1=S>>NC1[SH+]CN=C1[S-]  67.8 ± 0.5  44.1 ± 0.5
N/N=C/c1ccc(N)cc1>>N=C1C=CC(/C=N/N)=CC1  82.0 ± 0.7  26.2 ± 0.7
CN1NCCC1P(C)S>>CN1[NH2+]CC[C-]1P(C)S  73.6 ± 0.7  68.3 ± 0.7
OC1=CNCC=C1F>>OC1C=[NH+][CH-]C=C1F  48.6 ± 0.6  12.1 ± 0.6
CCC1NNCC1=C=S>>CCC1[NH2+]NC=C1[C-]=S  75.2 ± 0.6  69.2 ± 2.1
OC1NNCNS1>>OC1[NH2+]N[CH-]NS1  78.6 ± 0.5  74.7 ± 0.5
C1N=C2CN1CS2>>C1=N[C-]2CN1C[SH+]2  62.5 ± 2.1  14.8 ± 0.6
C/C=C1\N[C@@H]2C[C@H]1[Si@H]2C>>C/C=C1\[NH2+][C@@H]2[CH-][C@H]1[Si@H]2C  73.3 ± 0.6  67.9 ± 0.7
CN1C(O)COC(=O)C1(F)F>>C[NH+]1C(O)[CH-]OC(=O)C1(F)F  77.1 ± 0.8  69.9 ± 0.8
C=C1C=CN(NC)C1=N>>C=[NH+]n1ccc(C)c1[NH-]  87.8 ± 2.1  32.6 ± 2.1
C[C@@H]1O[C@H]2NC[C@H]2[C@@H]1N>>C[C@@H]1O[C@H]2[NH2+]C[C-]2[C@@H]1N  87.8 ± 0.6  63.8 ± 0.6
CO[C@@H]1O[C@@H]2C[C@H]1NCO2>>CO[C-]1O[C@@H]2C[C@H]1[NH2+]CO2  77.6 ± 0.7  76.8 ± 0.7